Calculated reactions (electronic energies, gas phase; reactants and products apart; closed-shell steps only; from a machine-learned potential)

C1C[C@]2([PH2:1])C[C@H]12.N[C:3](CCO)=[NH:2]>>N[C:3](CCO)([PH:1][C@]12CC[C@H]1C2)[NH2:2]
broken P1–H4; formed P1–C3, H4–N2
barrier 182 ± 4 kJ/mol   ΔE = -26 ± 4 kJ/mol

CCC[C:1](C)([NH2:2])[CH2:3]C(C)=O>>CCC/[C:1](C)=[CH:3]\C(C)=O.[NH3:2]
broken C1–N2, C3–H4; formed N2–H4
barrier 236 ± 3 kJ/mol   ΔE = 55 ± 3 kJ/mol

CCC[C:1](CC(C)=O)([CH3:2])[NH2:3]>>CCC[C:1](CC(C)=O)=[CH2:2].[NH3:3]
broken C1–N3, C2–H4; formed N3–H4
barrier 329 ± 3 kJ/mol   ΔE = 72 ± 3 kJ/mol

CCC[C:1](CC(C)=O)([CH3:2])[NH2:3]>>CCC[C:1](CC(C)=O)=[NH:3].[CH4:2]
broken C1–C2, N3–H4; formed C2–H4
barrier 366 ± 9 kJ/mol   ΔE = 61 ± 3 kJ/mol

CC(NCN[OH:2])=[C:1]=S>>C/C(=[NH+]/CN[O-:2])[CH:1]=S
broken O2–H3; formed C1–H3
barrier 167 ± 9 kJ/mol   ΔE = 41 ± 9 kJ/mol

CC(=[C:1]=S)[NH:2][CH2:3][NH:4]O>>CC([CH:1]=S)=[NH:2].O[N:4]=[CH2:3]
broken N2–C3, N4–H5; formed C1–H5
barrier 182 ± 2 kJ/mol   ΔE = -3 ± 2 kJ/mol

CC(=[C:1]=S)[NH:2]CNO>>C/C([CH:1]=S)=[N:2]\CNO
broken N2–H3; formed C1–H3
barrier 216 ± 9 kJ/mol   ΔE = -38 ± 2 kJ/mol

CC(=C=S)N[CH2:1][NH:2][OH:3]>>CC(=C=S)N[CH:1]=[NH:2].[OH2:3]
broken C1–H4, N2–O3; formed O3–H4
barrier 264 ± 2 kJ/mol   ΔE = -138 ± 2 kJ/mol

COC1=C[CH:1](F)[CH:2]=C=C1>>COC(=C/C#[CH:2])/C=[CH:1]/F
broken C1–C2
barrier 101 ± 3 kJ/mol   ΔE = -58 ± 3 kJ/mol

COC1=[CH:1]C(F)[CH:2]=C=C1>>COC1=CC#[C:2]C(F)[CH2:1]1
broken C2–H3; formed C1–H3
barrier 202 ± 3 kJ/mol   ΔE = 39 ± 3 kJ/mol

COC1=C[CH:1]([F:2])C=[C:3]=C1>>COc1c[cH:1]c[c:3]([F:2])c1
broken C1–F2; formed F2–C3
barrier 241 ± 3 kJ/mol   ΔE = -325 ± 3 kJ/mol

O[C@H]1CC[C@H]1[NH2:4].P[C:2]1(C=[CH2:1])C[O:3]1>>O[C@H]1CC[C@H]1[NH:4][CH2:1]/C=[C:2](/P)C[OH:3]
broken C2–O3, N4–H5; formed C1–N4, O3–H5
barrier 120 ± 4 kJ/mol   ΔE = -122 ± 4 kJ/mol

C[C:3](C(=S)S)=[CH2:2].NC[CH:1]1CO1>>C[C@@H:3](C(=S)S)[CH2:2][C@@:1]1(CN)CO1
broken C1–H4; formed C1–C2, H4–C3
barrier 326 ± 3 kJ/mol   ΔE = -103 ± 3 kJ/mol

C[C:3](C(=S)S)=[CH2:2].NCC1O[CH2:1]1>>C[C@@H:3](C(=S)S)[CH2:2][C@H:1]1O[C@@H]1CN
broken C1–H4; formed C1–C2, H4–C3
barrier 354 ± 3 kJ/mol   ΔE = -105 ± 3 kJ/mol

C1=C([S-:1])[CH:2]=[O+]C1.O=[C:3]1[SiH](Br)[O:4]1>>O=[C:3]1[Si@H](Br)[O:4][C@@H:2]2OCC=C2[S:1]1
broken C3–O4; formed S1–C3, C2–O4
barrier -49 ± 3 kJ/mol   ΔE = -331 ± 3 kJ/mol

CC1CC(=[S:1])[PH:2]N1>>CC1CC([SH:1])=[P:2]N1
broken P2–H3; formed S1–H3
barrier 186 ± 2 kJ/mol   ΔE = -13 ± 2 kJ/mol

C[CH:1]1[CH2:2]C(=[S:3])[PH:4][NH:5]1>>C1(=[CH2:2])[S:3][PH:4]1.C[CH:1]=[NH:5]
broken C1–C2, P4–N5; formed S3–P4
barrier 189 ± 2 kJ/mol   ΔE = 144 ± 2 kJ/mol

CC1[CH2:1]C(=[S:2])[PH:3][NH:4]1>>CC(/[CH:1]=C1/[S:2][PH:3]1)[NH2:4]
broken C1–H5, P3–N4; formed S2–P3, N4–H5
barrier 232 ± 2 kJ/mol   ΔE = 58 ± 2 kJ/mol

CC1NPC(=[S:2])[CH2:1]1>>CC1NPC([SH:2])=[CH:1]1
broken C1–H3; formed S2–H3
barrier 259 ± 2 kJ/mol   ΔE = 5 ± 2 kJ/mol

S=C1C[CH:2]([CH3:1])[NH:3]P1>>S=C1C[CH:2]=[N:3]P1.[CH4:1]
broken C1–C2, N3–H4; formed C1–H4
barrier 372 ± 9 kJ/mol   ΔE = 75 ± 2 kJ/mol